Computed reactions, easiest found (gas phase, no zero-point energy; products apart; closed-shell steps only; machine-learned potential)

Start: Nc1ccc(CC(CC=O)[N+](=O)[O-])cc1
→ Nc1ccc(/C=C/CC=O)cc1.O=NO: barrier 50.7 ± 1.1 kcal/mol   ΔE = 18.5 ± 1.1 kcal/mol
→ Nc1ccc(CC(CC=O)ON=O)cc1: barrier 63.7 ± 1.1 kcal/mol   ΔE = 2.6 ± 1.1 kcal/mol

Start: NC(=O)C(C[SiH3])CC=O
→ NC(=O)C1CCO[SiH2]C1: barrier 39.7 ± 0.6 kcal/mol   ΔE = -37.1 ± 0.6 kcal/mol
→ N[C@@]1(O)OC=C[C@@H]1C[SiH3]: barrier 40.0 ± 0.6 kcal/mol   ΔE = 17.8 ± 0.6 kcal/mol
→ N[C@@H]1O[SiH2]C[C@@H]1CC=O: barrier 42.2 ± 0.6 kcal/mol   ΔE = -18.1 ± 0.6 kcal/mol
→ N=C(O)C(C[SiH3])CC=O: barrier 46.9 ± 0.6 kcal/mol   ΔE = 13.0 ± 0.6 kcal/mol
→ O=C1N[C@@H](O)C[C@@H]1C[SiH3]: barrier 47.0 ± 0.7 kcal/mol   ΔE = -6.3 ± 0.6 kcal/mol
→ NC1=C(C[SiH3])CC(O)O1: barrier 49.8 ± 0.7 kcal/mol   ΔE = 16.7 ± 0.6 kcal/mol
→ N=C1O[C@@H](O)C[C@@H]1C[SiH3]: barrier 53.1 ± 0.6 kcal/mol   ΔE = 6.5 ± 0.6 kcal/mol
→ N=C=O.O=CCCC[SiH3]: barrier 90.2 ± 0.6 kcal/mol   ΔE = 18.1 ± 0.6 kcal/mol

Start: O=CCC(CCl)C(F)F
→ C=CO.FC(F)/C=C/Cl: barrier 66.5 ± 0.6 kcal/mol   ΔE = 36.6 ± 0.6 kcal/mol
→ C=C(CC=O)C(F)F.Cl: barrier 66.6 ± 0.6 kcal/mol   ΔE = 19.6 ± 0.6 kcal/mol
→ F.O=CC/C(=C\F)CCl: barrier 69.2 ± 0.6 kcal/mol   ΔE = 20.4 ± 0.6 kcal/mol
→ O/C=C/C(CCl)C(F)F: barrier 70.6 ± 0.6 kcal/mol   ΔE = 9.8 ± 0.6 kcal/mol
→ F.O=CC/C(=C/F)CCl: barrier 75.3 ± 0.6 kcal/mol   ΔE = 21.2 ± 0.6 kcal/mol
→ C=CO.FC(F)=CCCl: barrier 79.1 ± 0.6 kcal/mol   ΔE = 39.2 ± 0.6 kcal/mol
→ C=C(CCl)C(F)F.C=O: barrier 83.0 ± 0.6 kcal/mol   ΔE = 33.4 ± 0.6 kcal/mol
→ C=C=O.FC(F)CCCl: barrier 94.8 ± 0.6 kcal/mol   ΔE = 21.6 ± 0.6 kcal/mol
→ C=O.FC(F)[C@@H]1C[C@H]1Cl: barrier 106.0 ± 2.1 kcal/mol   ΔE = 39.5 ± 0.6 kcal/mol

Start: C=CCC(CC=O)CC(N)=O
→ NC(=O)CC1C=COCCC1: barrier 52.1 ± 0.8 kcal/mol   ΔE = -0.9 ± 0.8 kcal/mol
→ N=C1CC(CC=O)CCCO1: barrier 67.0 ± 0.8 kcal/mol   ΔE = 7.6 ± 0.8 kcal/mol
→ C=CCC(C=C=O)CC=O.N: barrier 78.0 ± 0.8 kcal/mol   ΔE = 38.2 ± 0.8 kcal/mol
→ C=CCC(C)CC(=O)NC=O: barrier 85.4 ± 0.8 kcal/mol   ΔE = -5.9 ± 0.8 kcal/mol
→ C=CCC(C)CC=O.N=C=O: barrier 87.4 ± 0.8 kcal/mol   ΔE = 16.1 ± 0.8 kcal/mol
→ C=C/C=C/CC=O.CC(N)=O: barrier 101.1 ± 0.8 kcal/mol   ΔE = 19.8 ± 0.8 kcal/mol

Start: C=C(C)CCCC=O
→ C=C(C)C.C=CC=O: barrier 47.5 ± 0.3 kcal/mol   ΔE = 21.7 ± 0.3 kcal/mol
→ CC1(C)CCC=CO1: barrier 47.8 ± 0.3 kcal/mol   ΔE = -9.2 ± 0.3 kcal/mol
→ CC1CCC=COC1: barrier 54.3 ± 0.3 kcal/mol   ΔE = 1.5 ± 0.3 kcal/mol
→ C=C1CCCCOC1: barrier 56.3 ± 0.3 kcal/mol   ΔE = 3.7 ± 0.3 kcal/mol
→ C=C(C)CC/C=C/O: barrier 71.2 ± 0.3 kcal/mol   ΔE = 9.1 ± 0.3 kcal/mol
→ C[C@@H]1CC[C@H](C=O)C1: barrier 88.5 ± 0.3 kcal/mol   ΔE = -14.5 ± 0.3 kcal/mol

Start: O=CCC(Br)CCCl
→ Br.O=CC/C=C/CCl: barrier 55.9 ± 0.6 kcal/mol   ΔE = 22.1 ± 0.6 kcal/mol
→ Br.O=C/C=C/CCCl: barrier 56.0 ± 0.6 kcal/mol   ΔE = 18.1 ± 0.6 kcal/mol
→ Br.O=CC/C=C\CCl: barrier 57.1 ± 0.6 kcal/mol   ΔE = 23.6 ± 0.6 kcal/mol
→ Br.O=C/C=C\CCCl: barrier 59.7 ± 0.6 kcal/mol   ΔE = 20.6 ± 0.6 kcal/mol
→ Br.O/C=C\C=C/CCl: barrier 63.9 ± 0.6 kcal/mol   ΔE = 26.5 ± 0.6 kcal/mol
→ C=CC(Br)CC=O.Cl: barrier 64.1 ± 0.6 kcal/mol   ΔE = 20.7 ± 0.6 kcal/mol
→ O/C=C\C(Br)CCCl: barrier 70.5 ± 0.6 kcal/mol   ΔE = 7.3 ± 0.6 kcal/mol
→ O[C@@H]1C[C@@H](Br)C[C@@H]1Cl: barrier 84.9 ± 0.6 kcal/mol   ΔE = -8.0 ± 0.6 kcal/mol

Start: CCCC(CC=O)P(C)C
→ C=CO.CC/C=C\P(C)C: barrier 66.8 ± 0.7 kcal/mol   ΔE = 29.2 ± 0.7 kcal/mol
→ C[C@@H]1C[C@H](P(C)C)C[C@@H]1O: barrier 76.5 ± 0.7 kcal/mol   ΔE = -8.9 ± 0.7 kcal/mol

Start: C=CC(CC=O)CC=O
→ C=C[C@@H]1C=CO[C@@H](O)C1: barrier 37.8 ± 0.4 kcal/mol   ΔE = -2.7 ± 0.4 kcal/mol
→ C=CC1CCOC(=O)C1: barrier 53.7 ± 0.4 kcal/mol   ΔE = -19.9 ± 0.4 kcal/mol
→ C=C/C=C\C=O.C=CO: barrier 56.3 ± 0.4 kcal/mol   ΔE = 26.5 ± 0.4 kcal/mol
→ O=CCC1=CCC(O)C1: barrier 60.6 ± 0.4 kcal/mol   ΔE = -10.2 ± 0.4 kcal/mol
→ O=CCC1=CCOCC1: barrier 68.4 ± 0.4 kcal/mol   ΔE = -3.0 ± 0.4 kcal/mol
→ O=CCC1CCC(=O)C1: barrier 68.6 ± 0.4 kcal/mol   ΔE = -24.3 ± 0.4 kcal/mol
→ C[C@@H]1OC=C[C@@H]1CC=O: barrier 70.7 ± 0.4 kcal/mol   ΔE = -5.1 ± 0.4 kcal/mol

Start: C#CCCC(CC)CC=O
→ CC[C@@H]1CC=C=C[C@@H](O)C1: barrier 45.9 ± 0.4 kcal/mol   ΔE = 4.0 ± 0.4 kcal/mol
→ C#CCCC(/C=C/O)CC: barrier 71.2 ± 0.4 kcal/mol   ΔE = 8.2 ± 0.4 kcal/mol
→ C#CCCC(=C)CC.C=O: barrier 71.3 ± 0.4 kcal/mol   ΔE = 29.1 ± 0.4 kcal/mol
→ O[C@@H]1C[C@@H]2CCC=C1CC2: barrier 86.8 ± 0.5 kcal/mol   ΔE = -12.1 ± 0.4 kcal/mol

Start: CC(=O)OC(CC=O)CP(C)C
→ CC(=O)O.CP(C)C/C=C/C=O: barrier 42.8 ± 0.8 kcal/mol   ΔE = 12.1 ± 0.8 kcal/mol
→ CP(C)C[C@@H]1C=CO[C@@](C)(O)O1: barrier 45.1 ± 0.8 kcal/mol   ΔE = 13.3 ± 0.8 kcal/mol
→ CC(=O)O.CP(C)C/C=C\C=O: barrier 45.3 ± 0.8 kcal/mol   ΔE = 14.4 ± 0.8 kcal/mol
→ C=CO.CC(=O)O/C=C\P(C)C: barrier 59.8 ± 0.8 kcal/mol   ΔE = 34.2 ± 0.8 kcal/mol
→ CP(C)CC(=O)CC=O.C[C]O: barrier 107.5 ± 0.8 kcal/mol   ΔE = 78.0 ± 0.8 kcal/mol

Start: Cc1ccc(CC(N)CC=O)cc1
→ Cc1ccc(C)cc1.N=CCC=O: barrier 104.0 ± 0.9 kcal/mol   ΔE = 21.9 ± 0.9 kcal/mol

Start: Nc1ccc(C(CC=O)CCO)cc1
→ N=C1C=CC(C(CC=O)CCO)=CC1: barrier 83.4 ± 1.0 kcal/mol   ΔE = 28.7 ± 1.0 kcal/mol